Easiest reactions found, calculated (gas phase, electronic energies; relative to separate molecules; products apart, ions in contact; closed-shell steps only; from a machine-learned potential)

product, barrier, reaction energy (kJ/mol)

From CC/C=N/CC.O=C1S/C1=C\O
C/C=N/[C@H](CC)[C@]1(O)S/C1=C\O	184 ± 4	-85 ± 4

From C=[N+](C)[O-].COC(=O)CO
COC1(O)COCN(C)O1	156 ± 3	-23 ± 3
C=[N+](C)O.CO.O=C=C[O-]	293 ± 3	+268 ± 3

From Br.OC[SiH3]
OC[SiH2]Br.[H][H]	117 ± 1	-86 ± 1
O.[SiH3]CBr	170 ± 1	-59 ± 1

From C=C1C[SiH2]C[C@H](C)[C@@H]1C
C/C=C\[SiH2]C/C(C)=C\C	281 ± 3	+72 ± 3
C=CC[SiH2]C/C(C)=C\C	388 ± 3	+75 ± 3

From C[SiH](C)O.ONC(O)CF
C.C[Si@H](O)ON[C@@H](O)CF	213 ± 3	-115 ± 3

From N#CCCO.O=CO
N=C(CCO)OC=O	98 ± 2	+4 ± 2
OCC=C=NC(O)O	206 ± 2	+116 ± 2

From CN(CCBr)C1C[SiH2]1
C[NH+](CCBr)C1C[SiH-]1	192 ± 2	+121 ± 2
C[NH+](C[CH-]Br)C1C[SiH2]1	269 ± 2	+250 ± 2
CN1CC[SiH2]C1CBr	365 ± 2	-137 ± 2

From C/C([SiH3])=[O+]/[B-](F)(F)F
CC(F)([SiH3])OB(F)F	119 ± 2	+43 ± 2
CC(OB(F)F)[SiH2]F	128 ± 2	-157 ± 2
C=C([SiH3])[OH+][B-](F)(F)F	285 ± 2	+45 ± 2

From CC(=S)OCO
C=O.CC(=O)S	102 ± 2	+62 ± 2
CC(=O)SCO	189 ± 2	-30 ± 2
CC1(S)OCO1	254 ± 2	+96 ± 2
CC=S.O=CO	258 ± 2	+34 ± 2
C=O.CC(O)=S	271 ± 2	+70 ± 2
C=C(S)OCO	276 ± 2	+85 ± 2

From COCCO.c1c[nH]cn1
COCCO.[c-]1[nH]cc[nH+]1	172 ± 3	+108 ± 3
COCCOC1CN=CN1	252 ± 3	+14 ± 3
COC[C@H](O)[C@H]1C=NCN1	284 ± 3	+8 ± 3
COCCOC1C=NCN1	287 ± 3	+49 ± 3
CO[C@H](CO)[C@@H]1N=CCN1	293 ± 3	+10 ± 3
CO[C@H](CO)[C@H]1N=CCN1	293 ± 9	+12 ± 3
OCCOCC1N=CCN1	318 ± 3	+6 ± 3

From COC(C#CC=C=S)CN
C=O.NCC=C=CC=C=S	213 ± 3	+43 ± 3
CO[C@H]1C(=C=CC=S)[C@H]1N	220 ± 3	+52 ± 3
C=N.COC=C=CC=C=S	220 ± 3	+90 ± 3
COC(=S)C=C=C=CCN	266 ± 3	-49 ± 3
NCC1C=C=CC(=S)CO1	373 ± 3	-44 ± 3

From BCN(C)C(F)ON
BC/[N+](C)=C\F.N[O-]	287 ± 9	+279 ± 9